[1,2] shift of a group, calculated barrier (gas phase, electronic energies; closed-shell steps only; machine-learned potential)

barrier in kJ/mol
- NC1(O)BC(Cl)=C(F)C1 → [NH2+]=C1CC(F)=C(Cl)[BH-]1O: 9 ± 3
- B[C@H]1C(C)=C(N)[C@@H]1C → CC1=C[BH2-]C(C)C1=[NH2+]: 52 ± 2
- C[C@H]1N[C@](O)(C#CC(F)=S)O1 → CC1[NH+]=C(O)C(=C=C(F)[S-])O1: 152 ± 3
- O=N[C@H]1SC(=O)[C@H]1C#CC=S → O=C1S[N+]([O-])=CC1C#CC=S: 156 ± 9
- C=NC1CS/C1=C\N → C=N[C@H]1C[C@@]1([S-])C=[NH2+]: 176 ± 9
- N#CC1SCS1 → N#C[CH-][S+]1CS1: 179 ± 9
- C=COC#C[C@]1(O)SS[C@H]1F → C=CO[C]C1=C(O)C(F)SS1: 179 ± 9
- CP1CC=CCS1 → CP1(=S)CC=CC1: 212 ± 9
- Cn1[c-][n+](C)cc1C(F)(F)F → Cc1nc(C(F)(F)F)cn1C: 242 ± 3
- OC[N+]#CCCl → [CH2+]/C(Cl)=N/CO: 265 ± 2
- C=C1CC(/N=N/C=S)=C1O → C=C1CC1(O)C#[N+]/N=C/[S-]: 273 ± 3
- Cn1[c-][n+](C)cc1C(F)(F)F → C/N=C1\C(C(F)(F)F)=CN1C: 322 ± 4